Calculated relative energies of isomers, kcal/mol (electronic energies, gas phase; best shapes found; ±0.5 kcal/mol)

C/C=C1\[C@@H](Br)CC[C@]1(C)O < CC[C@]1(O)C(C)=CC[C@@H]1Br < C/C=C1/[C@@H](Br)CC[C@]1(C)O < C=C1CC[C@H](Br)[C@]1(O)CC < CC[C@]12O[C@@]1(C)CC[C@@H]2Br
0, 1, 2, 3, 5

N=CC=N < C1=CNN1 < C1=[NH+][N-]C1 < [C]1CNN1
0, 41, 57, 69

[C-]#CCCO < C#CCC[O-] < [CH-]=C=CCO ≈ [C-]1=COCC1 < [CH-]=C1CCO1 < C#CC[CH-]O
0, 1, 4, 4, 20, 37

N#Cc1ccc([CH-]O)cc1 ≈ N#Cc1ccc(C[O-])cc1 < N#Cc1c[c-]c(CO)cc1 < C=C1C=CC([O-])(C#N)C=C1 < C=C=C/C=C(C#N)\C=C/[O-]
0, 0, 12, 21, 33